Calculated reactions, lowest barriers found (gas phase, electronic energies; relative to separate molecules; products apart, ions in contact)

Reactions of C1=CCC=C1.CCCS
→ CCCSC1C=CCC1: ΔE -18.7 ± 0.6 kcal/mol, activation energy 30.9 ± 0.6 kcal/mol  (addition)
→ CCCSC1CC=CC1: ΔE -18.1 ± 0.6 kcal/mol, activation energy 48.1 ± 0.7 kcal/mol  (addition)
→ SCCCC1C=CCC1: ΔE -18.0 ± 0.6 kcal/mol, activation energy 57.0 ± 0.6 kcal/mol  (addition)


Reactions of C1=CCC=C1.CS(=O)(=O)CS
→ CS(=O)(=O)CSC1CC=CC1: ΔE -17.2 ± 0.8 kcal/mol, activation energy 47.2 ± 0.8 kcal/mol  (addition)
→ CS(=O)(=O)[C@H](S)[C@@H]1C=CCC1: ΔE -19.9 ± 0.8 kcal/mol, activation energy 50.1 ± 0.8 kcal/mol  (addition)
→ O=S(=O)(CS)CC1C=CCC1: ΔE -18.4 ± 0.8 kcal/mol, activation energy 53.5 ± 0.8 kcal/mol  (addition)
→ CS(=O)(=CS)OC1C=CCC1: ΔE 29.3 ± 0.8 kcal/mol, activation energy 54.4 ± 0.8 kcal/mol  (addition)
→ C=S(=O)(CS)OC1C=CCC1: ΔE 34.1 ± 0.8 kcal/mol, activation energy 58.5 ± 0.8 kcal/mol  (addition)
→ CS(=O)(=CS)OC1CC=CC1: ΔE 28.1 ± 0.8 kcal/mol, activation energy 59.9 ± 0.8 kcal/mol  (addition)


Reactions of C=[N+]=[N-].CSCS
→ CSCS[N+](C)=[N-]: ΔE -2.8 ± 0.5 kcal/mol, activation energy 30.3 ± 0.5 kcal/mol  (addition)
→ CSCSCN=N: ΔE -15.0 ± 0.5 kcal/mol, activation energy 32.2 ± 0.5 kcal/mol  (addition)
→ C=NN=C.SCS: ΔE 3.5 ± 0.5 kcal/mol, activation energy 64.0 ± 2.1 kcal/mol
→ C=NN(S)CSC: ΔE -8.5 ± 0.5 kcal/mol, activation energy 64.7 ± 0.6 kcal/mol
→ C=N/N=C/SC.S: ΔE -8.1 ± 0.5 kcal/mol, activation energy 66.5 ± 2.1 kcal/mol
→ C=NN=C.CSS: ΔE -2.7 ± 0.5 kcal/mol, activation energy 68.3 ± 2.1 kcal/mol
→ C=[N+]=NCS.C[S-]: ΔE 45.7 ± 2.1 kcal/mol, activation energy 68.6 ± 2.1 kcal/mol  (substitution at carbon)


Reactions of C=C(C)CS.C=[N+]=[N-]
→ CC1(CS)CCN=N1: ΔE -37.8 ± 0.6 kcal/mol, activation energy 15.2 ± 0.6 kcal/mol  ([3+2] cycloaddition)
→ CC1(CS)CN=NC1: ΔE -34.8 ± 0.6 kcal/mol, activation energy 17.5 ± 0.6 kcal/mol  ([3+2] cycloaddition)
→ C=NN1CC1(C)CS: ΔE -5.6 ± 0.6 kcal/mol, activation energy 30.9 ± 0.6 kcal/mol  ([2+1] cycloaddition)
→ C=N/N=[SH]/CC(=C)C: ΔE 20.9 ± 0.6 kcal/mol, activation energy 32.2 ± 0.6 kcal/mol  (addition)
→ C#[N+][N-]C(C)(C)CS: ΔE 0.8 ± 0.6 kcal/mol, activation energy 36.1 ± 0.6 kcal/mol  (addition)